Isomers, calculated energies in kJ/mol (gas phase, electronic energies; best shapes found; machine-learned potential)

CC12CSSN1CC=C(F)O2 < C/C(=C/S)N(S)/C=C\C(=O)F < CC1(C=S)OC(F)=CCN1S < C/C(C=S)=[N+](/S)C/C=C(\[O-])F
0, 28 ± 3, 94 ± 3, 187 ± 9

N=C(CC(N)=O)OCC1CCC1 < NC(=O)/C=C(/N)OCC1CCC1 < N=C(O)CC(=N)OCC1CCC1 < N=C(/C=C(\[NH3+])[O-])OCC1CCC1
0, 42 ± 4, 55 ± 4, 120 ± 4

N=C1CC(O)O[SiH2]CO1 < N=C(CC(=O)O)OC[SiH3] < N/C(=C\C(=O)O)OC[SiH3] < O=C(O)C[C-]1[NH2+][SiH2]CO1
0, 71 ± 3, 75 ± 3, 236 ± 3

CO[C@H]1CC[C@H](C)N1 < CCC(C)/N=C/OC < C/C=N/C(CC)OC < C=CCCC(N)OC < CO[C@H]1[CH-]C[C@H](C)[NH2+]1
0, 10 ± 2, 43 ± 2, 57 ± 2, 277 ± 2

N=C(Cc1ccccc1)OC[SiH3] < [SiH3]COC1=NC2CC=CC=C2C1 < [SiH3]CO[C@H]1C=C2C=CC=C[C@@H]2N1 < [SiH3]COC1=NC2(C=CC=CC2)C1
0, 92 ± 4, 153 ± 4, 180 ± 4

CC(=N)OCc1ccco1 < C=C1OC=CC1OC(C)=N < CC(=N)O/C=C1\C=CCO1 < CC(=N)OCC=C=CC=O < CC(=N)OC=C=C/C=C\O
0, 65 ± 3, 73 ± 3, 124 ± 3, 149 ± 3

COCNC(C)=O < CC1(N)COCO1 < COCOC(C)=N < C=C(N)OCOC
0, 37 ± 2, 66 ± 2, 117 ± 2

C[C@H]1CC(=N)O[C@@H]1[Si](C)(C)C < C=CC/C(=N\[Si](C)(C)C)OC < C=CCC(=N)OC[Si](C)(C)C < C=C/C=C(/N)OC[Si](C)(C)C
0, 21 ± 3, 86 ± 3, 123 ± 3

CCCNC(=O)CO < NC1(CO)CCCO1 < CCCOC(=N)CO
0, 43 ± 2, 70 ± 2

CC1CCCCC1=S < CCC1=CCCCS1 < CCC1CCC=CS1 < CCC1CC=CCS1 < C=CCCC(=S)CC < C=CCSC(=C)CC
0, 14 ± 2, 19 ± 2, 29 ± 2, 94 ± 2, 118 ± 2